Calculated barriers (electronic energies, gas phase; relative to the pair in contact; machine-learned potential)

Reactant: C[S-].O=S(=O)(Cl)Cc1cccs1
Product: CSS(=O)(=O)Cc1cccs1.[Cl-]
Barrier: 0.25 ± 0.04 eV

Reactant: C[S-].O=S(=O)(Cl)Cc1cccs1
Product: CSCS(=O)(=O)Cl.[c-]1cccs1
Barrier: 2.60 ± 0.04 eV

Reactant: C[S-].O=S(=O)(Cl)CO
Product: CSS(=O)(=O)CO.[Cl-]
Barrier: 0.29 ± 0.03 eV

Reactant: CS(=O)CS(=O)(=O)Cl.C[S-]
Product: CS.CS(=O)C=S(=O)([O-])Cl
Barrier: 0.13 ± 0.03 eV

Reactant: C[S-].O=S(=O)(Cl)CCc1ccccc1
Product: CS.O=S([O-])(Cl)=CCc1ccccc1
Barrier: 0.55 ± 0.04 eV

Reactant: C[S-].O=S(=O)(Cl)CCc1ccccc1
Product: C=S(=O)([O-])Cl.CSCc1ccccc1
Barrier: 2.75 ± 0.10 eV

Reactant: C[S-].O=S(=O)(Cl)CCc1ccccc1
Product: CC1(CCS(=O)(=O)Cl)C=C[CH-]C=CS1
Barrier: 4.01 ± 0.04 eV

Reactant: CP(C)CS(=O)(=O)Cl.C[S-]
Product: CP(C)C=S(=O)([O-])Cl.CS
Barrier: 0.17 ± 0.03 eV

Reactant: CP(C)CS(=O)(=O)Cl.C[S-]
Product: CSCP(C)C.O=S([O-])Cl
Barrier: 0.69 ± 0.03 eV

Reactant: CSCS(=O)(=O)Cl.C[S-]
Product: CSCS(=O)(=O)SC.[Cl-]
Barrier: 0.32 ± 0.03 eV

Reactant: CSCS(=O)(=O)Cl.C[S-]
Product: CSCSC.O=S([O-])Cl
Barrier: 0.62 ± 0.03 eV